Loss of formaldehyde, calculated barrier (gas phase, electronic energies; closed-shell steps only; machine-learned potential)

(barrier; kcal/mol)
CP(C)c1ccc(CO)s1 → C=O.CP(C)c1cccs1: 82.5 ± 2.1
C#CC(C)(CO)CO → C#CC(C)CO.C=O: 97.2 ± 0.3
COCO/C(C)=[O+]\CC(=O)OC → C=O.COC(=O)C/[O+]=C(/C)OC: 62.7 ± 0.5
CC(N)NCO → C=O.CC(N)N: 40.5 ± 0.4
CC#Cc1ccc(CCO)s1 → C=O.CC#Cc1ccc(C)s1: 91.8 ± 0.8
C/C(=C\SCO)CN → C=O.CC(C=S)CN: 39.3 ± 0.6
OCc1ccc(C2CO2)s1 → C=O.c1csc(C2CO2)c1: 81.7 ± 2.1
CC/C(CCO)=C(\Br)OC → C=O.CC/C(C)=C(\Br)OC: 91.3 ± 0.7
NCc1ccc(CCO)s1 → C=C1C=CC(CN)S1.C=O: 78.0 ± 0.7
COCc1ccc(COC)s1 → C=C1CC=C(COC)S1.C=O: 58.1 ± 0.8